Calculated reactions and barriers (gas phase, no zero-point energy; products apart; closed-shell steps only; ±0.7 kcal/mol)

CCC(O)(CCO)[N:1]([CH3:2])[OH:3] → CCC(O)(CCO)[N:1]=[CH2:2].[OH2:3] (loss of water): broken N1-O3, C2-H4; formed O3-H4; activation energy 55.6 kcal/mol; energy change -26.7 kcal/mol

CC[C:1](O)([CH2:2]CO)[N:3](C)O → CC/[C:1](O)=[CH:2]/CO.C[NH:3]O (fragmentation): broken C1-N3, C2-H4; formed N3-H4; activation energy 71.3 kcal/mol; energy change +17.4 kcal/mol

CN(O)[C:2](CCO)([CH2:1]C)[OH:3] → CN(O)[C:2](CCO)=[O:3].C[CH3:1] (loss of ethane): broken C1-C2, O3-H4; formed C1-H4; activation energy 75.5 kcal/mol; energy change -4.9 kcal/mol

CC[C:1](N(C)O)([OH:2])[CH2:3]CO → CC[C:1](N(C)O)=[O:2].OC[CH3:3] (loss of ethanol): broken C1-C3, O2-H4; formed C3-H4; activation energy 85.5 kcal/mol; energy change -2.2 kcal/mol

CCC(O)(N(C)O)[CH2:1][CH2:2][OH:3] → CCC(O)(N(C)O)[CH3:1].[CH2:2]=[O:3] (loss of formaldehyde): broken C1-C2, O3-H4; formed C1-H4; activation energy 91.1 kcal/mol; energy change +15.3 kcal/mol

F/[C:3]([BH2-]SC1=[N+](Cl)O[C:2]2=[C:1]1B2)=C\[CH2:4]S → F[C@:3]1(/C=[CH:4]/S)[BH2-]SC2=[N+](Cl)O[C@@H:2]3B[C@:1]231 (rearrangement): broken C4-H5; formed C1-C3, C2-H5; activation energy 34.2 kcal/mol; energy change -10.2 kcal/mol